Lowest calculated barriers found (gas phase, no zero-point energy; products apart; machine-learned potential, ±3 kJ/mol)

Reactant: C=C=C(N=O)C(O)CC
Product: C=C=C=NO.CCC=O
Reaction energy: 70 kJ/mol
Barrier: 184 kJ/mol

Reactant: C=C=C(N=O)C(O)CC
Product: CC#CN=O.CCC=O
Reaction energy: 103 kJ/mol
Barrier: 209 kJ/mol

Reactant: C=C=C(N=O)C(O)CC
Product: C/C=C/O.C=C=C=NO
Reaction energy: 107 kJ/mol
Barrier: 248 kJ/mol

Reactant: C=C=C(N=O)C(O)CC
Product: CCC1OC(C)=C1N=O
Reaction energy: -40 kJ/mol
Barrier: 309 kJ/mol

Reactant: C=C=C(N=O)C(O)CC
Product: C=C=C(C=O)N=O.CC
Reaction energy: 76 kJ/mol
Barrier: 387 kJ/mol